Easiest reactions found, calculated (electronic energies, gas phase; relative to the pair in contact; products in contact; from a machine-learned potential, ±0.6 kcal/mol)

**N#C/C=C/c1ccc(Cl)cc1.[CH2-]C#N**
1. N#CCC(C#N)[CH-]c1ccc(Cl)cc1; energy change -16.8 kcal/mol, barrier 1.5 kcal/mol  (addition)


**N#C/C=C\[SiH3].[CH2-]C#N**
1. N#CCC(C#N)[CH-][SiH3]; energy change -10.1 kcal/mol, barrier 5.8 kcal/mol  (addition)
2. CC#N.N#C/[C-]=C\[SiH3]; energy change 0.4 kcal/mol, barrier 9.8 kcal/mol  (hydrogen transfer between molecules)